Easiest reactions found, calculated (gas phase, electronic energies; reactants and products apart; ±0.8 kcal/mol)

Start: C=[N+]=[N-].COCc1ccco1
- COC[C@]12CN=N[C@H]1C=CO2: activation energy 21 kcal/mol; energy change -24 kcal/mol  ([3+2] cycloaddition)
- COCC1=C[C@H]2N=NC[C@H]2O1: activation energy 22 kcal/mol; energy change -23 kcal/mol  ([3+2] cycloaddition)
- COC[C@]12N=NC[C@H]1C=CO2: activation energy 23 kcal/mol; energy change -25 kcal/mol  ([3+2] cycloaddition)
- COCC1=C[C@H]2CN=N[C@H]2O1: activation energy 23 kcal/mol; energy change -23 kcal/mol  ([3+2] cycloaddition)
- N#N.[CH2-][O+](C)Cc1ccco1: activation energy 28 kcal/mol; energy change +19 kcal/mol  (substitution at carbon)
- C=NN1[C@H]2C=CO[C@]21COC: activation energy 39 kcal/mol; energy change +13 kcal/mol  ([2+1] cycloaddition)
- C=NNCOCc1ccco1: activation energy 57 kcal/mol; energy change -18 kcal/mol  (addition)